Easiest reactions found, calculated (gas phase, electronic energies; reactants and products apart; closed-shell steps only)

product, barrier, reaction energy (kcal/mol)

# CN(C)CF.O
CN(C)CO.F	20.6 ± 0.4	3.3 ± 0.4
CNC.OCF	85.4 ± 0.4	12.2 ± 0.4
CN(CO)CF.[H][H]	87.2 ± 0.4	20.4 ± 0.4

# CC(C)=C(C#N)N(C)C
C.C=C(C)/C(C#N)=N/C	71.7 ± 2.1	10.7 ± 0.6
CC(C)=C1[C]NCN1C	78.5 ± 0.6	34.5 ± 0.6